Isomers by computed energy, kcal/mol (gas phase, electronic energies; best shapes found; from a machine-learned potential, ±0.4 kcal/mol)

CC(=O)/C=C(\C)[O-] < C=C([O-])CC(C)=O < C=C([O-])CC(=C)O < C=C(O)/C=C(\C)[O-] < CC1([O-])CC(=O)C1 < C=C([CH2-])OC(C)=O < [CH-]=C(O)CC(C)=O < C=C1[CH-]C(C)(O)O1
0.0, 17.4, 18.8, 25.6, 38.6, 42.7, 60.0, 60.3

---

C=C([O-])CNC(C)=O < C=C(O)C/N=C(/C)[O-] < C=C(O)CNC(=C)[O-] < C=C(O)[CH-]NC(C)=O < [CH-]=C(O)CNC(C)=O
0.0, 0.6, 16.9, 32.6, 45.5

---

C/C([O-])=C\Cc1ccccc1 < [CH2-]/C(O)=C\Cc1ccccc1 < CC(=O)/C=C\C1C=C[CH-]C=C1 < C/C(O)=[C-]\Cc1ccccc1 < C/C(O)=C\Cc1[c-]cccc1
0.0, 25.4, 36.0, 37.0, 41.1

---

C/C([O-])=C\Cl < [CH2-]/C(O)=C\Cl < C/C(O)=[C-]\Cl
0.0, 29.7, 30.1